Loss of water, calculated (gas phase, electronic energies; products apart, ions in contact; closed-shell steps only; machine-learned potential)

(barrier, reaction energy; kcal/mol)
CSC(=S)C(C)(O)CCl → C=C(CCl)C(=S)SC.O: 81.3 ± 0.7, +18.9 ± 0.6
C[C@H](CS)C[C@@H](N)O → CC(/C=C/N)CS.O: 58.1 ± 0.6, +13.9 ± 0.6
CC(CO)NC(C)(C)C → C=C(C)NC(C)(C)C.O: 77.1 ± 0.6, +8.2 ± 0.6
C=NSNC(O)NC → C=NSN/C=N/C.O: 51.8 ± 0.6, +12.2 ± 0.6
[NH2+]=CC(=O)O → O.[NH2+]=C=C=O: 73.6 ± 0.4, +53.1 ± 0.4
CN1CCC(O)/C1=C(/O)F → CN1CCC=C1C(=O)F.O: 59.7 ± 0.7, -13.5 ± 0.7
CN(O)C1CCCCN1C → C=NC1CCCCN1C.O: 62.6 ± 0.7, -22.9 ± 0.7
CC(O)ON(C)C → C=CON(C)C.O: 76.2 ± 0.5, +22.0 ± 0.5
CO[C@](S)(SC)[C@H](C)O → C=CC(S)(OC)SC.O: 74.4 ± 0.6, +17.9 ± 0.6
CC[C@]1(S)NC[C@@]1(C)O → C=C1CNC1(S)CC.O: 76.2 ± 0.6, +18.7 ± 0.6
NC(O)/C=C/CCO → N=C/C=C/CCO.O: 50.9 ± 0.6, +9.2 ± 0.6
C#C[SiH2]C/C(=N\C)C(C)O → C#C[SiH2]C/C(C=C)=N\C.O: 70.4 ± 0.7, +16.1 ± 0.7
B/C(=C\C(C)O)C(C)C → B/C(=C\C=C)C(C)C.O: 69.4 ± 0.6, +11.4 ± 0.6
N[C@]1(O)OCCC[C@H]1O → N=C1OCCCC1O.O: 55.7 ± 0.7, +14.1 ± 0.6
C/C(C=N)=C(/C)NO → C=C(C=N)C(C)=N.O: 42.7 ± 2.1, -26.1 ± 0.6